Computed activation energies (gas phase, electronic energies; closed-shell steps only; from a machine-learned potential)

reaction, barrier (kJ/mol)
CCCN/C=C\N >> C=CC.N=CCN  233 ± 2
C=C1O[C@H](C)[C@@H]1C >> C/C=C\C.C=C=O  232 ± 1
C=C1O[C@H](C)[C@@H]1C >> C=C=CC.CC=O  320 ± 1
NC1=C(/C(N)=N\O)CCC1 >> N=C1CCC/C1=C(\N)NO  143 ± 3
NC1=C(/C(N)=N\O)CCC1 >> N=C1CCCC1/C(N)=N\O  164 ± 3
NC1=C(/C(N)=N\O)CCC1 >> N/C(N=O)=C1\CCCC1N  190 ± 3
NC1=C(/C(N)=N\O)CCC1 >> N=C1CCCC1C(=N)NO  270 ± 3
C=N[C@H]1[SiH2][C@H]1C >> CC1C=NC[SiH2]1  153 ± 2
C=N[C@H]1[SiH2][C@H]1C >> C=C[SiH2]/C=N/C  157 ± 2
C=C(S[C@H](O)F)[C@]1(O)CO1 >> C=C(SC(O)F)C(=O)CO  139 ± 3
C=C(S[C@H](O)F)[C@]1(O)CO1 >> C/C(SC(O)F)=C(/O)C=O  270 ± 9
CC(C=O)/C(CO)=N/C=O >> CC(C=O)C(=C\O)/N=C\O  135 ± 3
CC(C=O)/C(CO)=N/C=O >> C[C@H](C=O)C1=N[C@@H](O)OC1  150 ± 3